Partners for CC(=O)C#N: lowest calculated barriers found (electronic energies, gas phase; relative to separate molecules; closed-shell steps only; from a machine-learned potential, ±0.03 eV)

- ethanol → CCOC(C)(O)C#N (barrier 1.43 eV, reaction energy -0.59 eV)
- trimethylphosphine → CP(C)CC(C)(O)C#N (barrier 3.32 eV, reaction energy -0.64 eV)
- 2-methoxybutadiene → COC1=CCOC(C)(C#N)C1 (barrier 0.92 eV, reaction energy -1.20 eV)
- formic acid → CC(O)(C#N)OC=O (barrier 0.48 eV, reaction energy -0.41 eV)
- trimethylamine → COC(C)(C#N)N(C)C (barrier 2.48 eV, reaction energy -0.35 eV)